Partners for CSCN=C=O: lowest calculated barriers found (electronic energies, gas phase; relative to separate molecules; closed-shell steps only; from a machine-learned potential, ±0.6 kcal/mol)

barrier and reaction energy in kcal/mol
methylborane → CBO/C=N/CSC   6.1   -40.1
dimethylborane → CSC/N=C/OB(C)C   8.3   -39.3
formic acid → CSCNC(=O)OC=O   10.6   -14.2
hydroxyborane → CSCN(BO)C=O   10.6   -49.2
phosphaethene → C=NC(=O)CPSC   20.0   -26.5
vinyl alcohol → CSC/N=C(/O)CC=O   23.4   -12.9
formonitrile oxide → CSCn1cnoc1=O   24.8   -54.6
boron trifluoride → CSC/N=C(\F)OB(F)F   29.0   13.6
aniline → CSCNC(=O)C1C=CC=CC1=N   31.5   4.8
hydrogen fluoride → CSCNC(=O)F   32.5   -18.4
1,3-butadiene → C=CCCC(=O)/N=C\SC   35.7   -14.2
isoprene → C=CC(C)(C)C(=O)/N=C\SC   39.6   -13.7
pyrrole → CS/C=N\C(=O)C1CC=CN1   40.5   6.8
methyl vinyl ether → COC(C)C(=O)/N=C\SC   40.8   -14.9
nitrone → CON(C)CSCN=C=O   70.9   -8.2